Calculated barriers (electronic energies, gas phase; relative to separate molecules; closed-shell steps only; machine-learned potential, ±0.6 kcal/mol)

C=C(N)N1CP1.NC1CC(O)=N1
→ N=C(C[C@]1(O)C[C@@H](N)N1)N1CP1: barrier 23 kcal/mol
→ C[C@](N)(N1CP1)[C@]1(O)CC(N)=N1: barrier 52 kcal/mol


C/C=C(/C=N)OC=O
→ CC(C=O)C(=O)C=N: barrier 57 kcal/mol
→ C=CC(=O)C=N.C=O: barrier 66 kcal/mol
→ CC=C=CN.O=C=O: barrier 77 kcal/mol
→ C/C=C(\[O-])C#[NH+].C=O: barrier 81 kcal/mol
→ CC=C=C=N.O=CO: barrier 84 kcal/mol


C=C[C@](C)(S)[Si@H](N)Cl
→ C[C@H]1S[C@]1(C)[Si@H](N)Cl: barrier 56 kcal/mol
→ C/C=C(\C)S.N=[SiH]Cl: barrier 59 kcal/mol
→ C=C[C@]1(C)S[Si@@H]1N.Cl: barrier 78 kcal/mol
→ C[C@]1(S)CCN[Si@@H]1Cl: barrier 83 kcal/mol